Loss of ethylene, calculated (gas phase, electronic energies; products apart; closed-shell steps only; ±0.6 kcal/mol)

(barrier, reaction energy; kcal/mol)
CC[SiH]1CCC=N1 | C1CN=[SiH]C1.C=C | 67.7 | 63.3
C=CNN(CC)CC | C=C.C=CNNCC | 75.0 | 23.3
C=NC#CC(=S)CCC | C=C.C=NC#CC(=C)S | 52.6 | 31.7
CC/N=C(\F)SCC | C=C.CC/N=C(\F)S | 76.5 | 28.2
C=C1CCCN1CC | C=C.CC1=NCCC1 | 55.2 | 15.3
C=CC(CC)CC[SiH3] | C/C=C/CC[SiH3].C=C | 59.4 | 24.9
CCNC(C=S)(CC)CF | C=C.CCC(N)(C=S)CF | 75.0 | 18.9
C/C=C(\Br)C(C=O)CC | C/C=C(Br)/C=C/O.C=C | 58.7 | 31.2
CC/N=C(\F)SCC | C=C.CCSC(=N)F | 80.0 | 20.9
C=C(CN)C(=O)OCC | C=C.C=C(CN)C(=O)O | 54.6 | 18.8